Computed activation energies (gas phase, no zero-point energy; from a machine-learned potential)

reactant: CC(C)(F)N1C=N1
product: C#N.C/N=C(\C)F
barrier: 38.9 ± 0.5 kcal/mol

reactant: CC(C)(F)N1C=N1
product: CC(C)=[N+]1[N-]C1F
barrier: 46.3 ± 0.5 kcal/mol

reactant: CC(C)(F)N1C=N1
product: C1=NN1.C=C(C)F
barrier: 49.8 ± 0.5 kcal/mol

reactant: CC(C)(F)N1C=N1
product: C=C(C)N1C=N1.F
barrier: 52.0 ± 0.5 kcal/mol

reactant: CC/C(O)=C(/[SiH3])CC
product: CCC(=O)C([SiH3])CC
barrier: 52.1 ± 0.6 kcal/mol

reactant: CC/C(O)=C(/[SiH3])CC
product: CC=C=C([SiH3])CC.O
barrier: 82.9 ± 0.6 kcal/mol

reactant: CC/C(O)=C(/[SiH3])CC
product: CCC(O)C1([SiH3])CC1
barrier: 85.5 ± 2.1 kcal/mol

reactant: CC/C(O)=C(/[SiH3])CC
product: CC.CCC([SiH3])=C=O
barrier: 88.2 ± 0.6 kcal/mol

reactant: CN(SOCl)C(C)(C)Cl
product: C=[N+](S[O-])C(C)(C)Cl.Cl
barrier: 16.3 ± 2.1 kcal/mol

reactant: CN(SOCl)C(C)(C)Cl
product: C=C(C)N(C)SOCl.Cl
barrier: 34.2 ± 0.7 kcal/mol